Lowest calculated barriers found (gas phase, electronic energies; closed-shell steps only; machine-learned potential, ±3 kJ/mol)

C=C(C)N1C=CN=C(F)O1

| product | reaction energy (kJ/mol) | barrier (kJ/mol) | kind |
|---|---|---|---|
| C=C(C)/N=C/C=N\C(=O)F | -195 | 36 | ring opening |
| C=C(C)/N=C\C=N/C(=O)F | -180 | 39 | ring opening |

CC1NOC(C)(C)C1=O

| product | reaction energy (kJ/mol) | barrier (kJ/mol) | kind |
|---|---|---|---|
| C=C(C)C(=O)C(C)NO | 58 | 299 |  |
| CC(=N)C(=O)C(C)(C)O | -126 | 299 |  |
| C=CC(=O)C(C)(C)ON | 68 | 318 |  |
| C/C=N/OC(C)(C)C=O | 38 | 337 |  |
| CC1=C(O)C(C)(C)ON1 | 55 | 342 | [1,3] hydrogen shift |